Computed reactions and their energies (gas phase, no zero-point energy; products apart; machine-learned potential, ±0.02 eV)

product, reaction energy (eV)

Reactions of NC1=CNCP1Cl
Cl.Nc1c[nH]cp1	+0.46  (loss of hydrogen chloride)
N=C1CNCP1Cl	+0.12  ([1,3] hydrogen shift)
N=C=CNCPCl	+1.51

* * *

Reactions of CCCC(C)(Cl)CC
CC/C=C(\C)CC.Cl	+0.90  (loss of hydrogen chloride)
C=C(CC)CCC.Cl	+0.93  (loss of hydrogen chloride)
C/C=C(/C)CCC.Cl	+0.88  (loss of hydrogen chloride)

* * *

Reactions of CN1C=CC1(C)N
C/N=C/C=C(\C)N	-1.02  (ring opening)
C/N=C/CC(C)=N	-0.93

* * *

Reactions of C[C@@H]1OCC[C@]12C(=O)[C@H]2O
CC1OCC/C1=C(\O)C=O	-1.43

* * *

Reactions of CCCC(=C=C=S)CO
CCCC1(C=C=S)CO1	+0.15
C=O.CCCC#CC=S	+1.02  (loss of formaldehyde)
CCC/C(C#CS)=C\O	+0.02  ([1,5] hydrogen shift)
CCCC1=CC(=S)OC1	-1.67

* * *

Reactions of CCNC(O)CCS
CCN.O=CCCS	+0.57
CC/N=C/CCS.O	+0.37  (loss of water)
CC/N=C\CCS.O	+0.61  (loss of water)
CCN/C=C\CS.O	+0.56  (loss of water)
C=CC(O)NCC.S	+0.96  (loss of hydrogen sulfide)
C=S.CCNC(C)O	+1.14